Calculated relative energies of isomers, kcal/mol (gas phase, no zero-point energy; best shapes found; ±0.6 kcal/mol)

C=C(C(C)O)C(C)(C)F < CC(C)=C(CF)C(C)O < CC(C)[C@@]1(CF)O[C@@H]1C
0.0, 5.1, 13.9

C=C(Cl)/C(O)=C/ON < NOCCC(Cl)=C=O < NOC1CC(Cl)=C1O
0.0, 4.5, 5.8

CC(C=N)(C=O)P(O)O < C/C(=C/N=C/O)P(O)O < C/C(=C\N=C/O)P(O)O < C[C@@]1(P(O)O)C=N[C@@H]1O < C[C@@]1(P([O-])[OH2+])C=N[C@@H]1O
0.0, 0.5, 3.5, 14.9, 44.7

C=C1[C@H]2[C@H](NC)C(=O)O[C@@H]12 < C=C=C/C=C\C(=O)ONC < C=C1[C@H]2C=C(ONC)O[C@@H]12
0.0, 28.1, 60.1

COC1=CC(C)C=C1C < COC1=CC(C)=CC1C < C=C1CC(C)C=C1OC ≈ COC1=C(C)CC(C)=C1 < COC1=C(C)C[C@@H]2C[C@H]12
0.0, 0.5, 2.4, 2.4, 14.0

CP1CCC(=O)O1 < CP1CC=C(O)O1 < C=CC(=O)OPC < C=PCCC(=O)O < CP(O)CC=C=O
0.0, 21.0, 23.5, 29.3, 29.6